Easiest reactions found, calculated (gas phase, electronic energies; reactants and products apart; from a machine-learned potential, ±0.6 kcal/mol)

Reactions of CBC.CC(=O)S(C)=O
* CB(C)OC(C)S(C)=O, barrier 4.9 kcal/mol, ΔE = -54.1 kcal/mol

* * *

Reactions of CBC.CC(=O)NC(C)=O
* CB(C)OC(C)NC(C)=O, barrier 10.6 kcal/mol, ΔE = -44.8 kcal/mol
* CB(C)N(C(C)=O)C(C)=O.[H][H], barrier 30.2 kcal/mol, ΔE = -10.3 kcal/mol
* CB(C)CC(=O)NC(C)=O.[H][H], barrier 36.4 kcal/mol, ΔE = 7.2 kcal/mol
* C.CBCC(=O)NC(C)=O, barrier 44.0 kcal/mol, ΔE = 3.4 kcal/mol
* C[BH-](CC(C)=O)OC(C)=[NH2+], barrier 77.7 kcal/mol, ΔE = -20.9 kcal/mol

* * *

Reactions of CBC.CC(=O)CC#N
* CB(C)OC(C)CC#N, barrier 3.6 kcal/mol, ΔE = -54.6 kcal/mol
* CB(C)/N=C\CC(C)=O, barrier 10.1 kcal/mol, ΔE = -36.5 kcal/mol
* CB(C)N=CCC(C)=O, barrier 10.2 kcal/mol, ΔE = -36.1 kcal/mol
* C=C(C)OB(C)C.[C-]#[NH+], barrier 34.5 kcal/mol, ΔE = -10.5 kcal/mol
* C=C=O.C=C=[NH+][BH-](C)C, barrier 71.5 kcal/mol, ΔE = 38.8 kcal/mol

* * *

Reactions of CBC.CC(=O)S
* CB(C)S.CC=O, barrier 11.3 kcal/mol, ΔE = -22.7 kcal/mol
* CBCC(C)=O.S, barrier 65.2 kcal/mol, ΔE = 2.3 kcal/mol
* C[BH-]1CC(C)(S)[OH+]1, barrier 71.0 kcal/mol, ΔE = -2.3 kcal/mol

* * *

Reactions of CBC.CC(=O)CC(C)=O
* CB(C)OC(C)CC(C)=O, barrier 3.6 kcal/mol, ΔE = -52.7 kcal/mol
* C.CBC(C(C)=O)C(C)=O, barrier 36.5 kcal/mol, ΔE = -2.6 kcal/mol
* C.CBCC(=O)CC(C)=O, barrier 86.1 kcal/mol, ΔE = -2.5 kcal/mol

* * *

Reactions of C#CCC(C)=O.CCO
* C#CCC(C)(O)OCC, barrier 37.9 kcal/mol, ΔE = -12.4 kcal/mol
* CCO/C=C/CC(C)=O, barrier 50.2 kcal/mol, ΔE = -32.6 kcal/mol
* C.C#CCC(=O)OCC, barrier 66.4 kcal/mol, ΔE = -13.8 kcal/mol
* C=C(CCO)CC(C)=O, barrier 78.8 kcal/mol, ΔE = -37.7 kcal/mol